Easiest computed reactions found for COC(=O)CCl, by partner (gas phase, electronic energies; relative to the pair in contact; products in contact; closed-shell steps only; ±0.6 kcal/mol)

| partner | products | barrier (kcal/mol) | reaction energy (kcal/mol) |
|---|---|---|---|
| hydroxide | O.[CH2-]OC(=O)CCl | 4.9 | 2.7 |
| acetaldehyde enolate | C=CO.CO/C([O-])=C/Cl | 6.5 | 3.9 |
| methoxide | CO.[CH2-]OC(=O)CCl | 7.3 | 6.4 |
| acetate | CC(=O)O.CO/C([O-])=C/Cl | 12.1 | 10.0 |
| bromide | COC(=O)CBr.[Cl-] | 13.8 | 5.6 |
| nitronium | COC(=O)O[N+](=O)CCl | 58.1 | -5.2 |